Lowest calculated barriers found (gas phase, no zero-point energy; closed-shell steps only; ±0.5 kcal/mol)

Start: C/C=C1\C=CC=[S+]1
  C[CH+][C@]12C=C[C@@H]1S2   energy change +70.0 kcal/mol, activation energy 71.4 kcal/mol
  CC1=C=[S+]CC=C1   energy change +53.1 kcal/mol, activation energy 117.2 kcal/mol